Addition: 25 computed examples (gas phase, electronic energies; relative to separate molecules; closed-shell steps only)

barrier, reaction energy in kJ/mol
O=C(Cl)C[SiH3].c1ccoc1 | [SiH3]/C=C(/Cl)OC1CC=CO1 | 193 ± 3 | 61 ± 3
C=CC(=C)C.N#CCC(=O)Cl | C=C(C)C(C)N=C=CC(=O)Cl | 139 ± 3 | -13 ± 3
CC#CCC(=O)Cl.CO | CO/C(C)=C\CC(=O)Cl | 322 ± 3 | -132 ± 3
O=C(Cl)CF.c1c[nH]cn1 | [O-]C(Cl)(CF)n1cc[nH+]c1 | 19 ± 3 | 12 ± 3
C1=CCC=C1.CC(=O)Cl | O=C(Cl)CC1C=CCC1 | 207 ± 3 | -79 ± 3
C=CC(=C)OC.C=CCC(=O)Cl | C=C(CCC(=C)OC)CC(=O)Cl | 375 ± 4 | -102 ± 4
CC1COPC1.NCC1=CCS1 | C[C@@H]1COP([C@@]2(CN)CCS2)C1 | 123 ± 4 | -129 ± 4
CP(C)CC(=O)Cl.c1cc[nH]c1 | CP(C)C[C@@](O)(Cl)[C@H]1C=CN=C1 | 210 ± 4 | 46 ± 4
CC1NC=C1S.[O-]C=C=C=C=[SH+] | C[C@@]1([C@@H](S)C#CC=O)NC=C1S | 45 ± 4 | -262 ± 4
N.Nc1ccc(CC(=O)Cl)cc1 | NC1=CC=C(CC(=O)Cl)CC1N | 295 ± 4 | 59 ± 4
CC(=O)Cl.Nc1ccccc1 | C[C@@H](Cl)O[C@H]1C=CC=CC1=N | 268 ± 3 | 130 ± 3
CC(=O)Cl.CO | COC(C)(O)Cl | 150 ± 2 | -31 ± 2
CC(C)CC(=O)Cl.Oc1ccccc1 | CC(C)(CC(=O)Cl)[C@H]1C=C[C@H](O)C=C1 | 351 ± 4 | 66 ± 4
C=COC.NC(=O)CC(=O)Cl | COCCO/C(Cl)=C\C(N)=O | 191 ± 3 | 10 ± 3
C=P.O=C(Cl)CC1CO1 | CPO/C(Cl)=C/C1CO1 | 108 ± 3 | -71 ± 3
C=COC.O=C(Cl)CCF | COC(C)O/C(Cl)=C\CF | 135 ± 3 | -4 ± 3
C/C(F)=C/S.CN/C=C/CF | CN[C@@H](/C=C/F)[C@@H](S)[C@@H](C)F | 198 ± 3 | -59 ± 3
CC1COPC1.NCC1=CCS1 | C[C@@H]1CPO[C@@H]1[C@@H]1CS[C@H]1CN | 382 ± 4 | -117 ± 4
C=CCC(=O)Cl.CCO | CCOCCCC(=O)Cl | 234 ± 3 | -75 ± 3
C=[N+]=[N-].CN(C)CC(=O)Cl | C=NNC(C(=O)Cl)N(C)C | 211 ± 9 | -61 ± 3
FC1=CP1.N/C=C(\O)PCl | N[C@@H](/C(O)=P\Cl)[C@]1(F)CP1 | 92 ± 3 | -185 ± 3
N#CCCC(=O)Cl.NO | N#CCCC(O)(Cl)ON | 167 ± 3 | -49 ± 3
CBC.CC(C)CC(=O)Cl | CB(C)OC(Cl)CC(C)C | 45 ± 3 | -194 ± 3
CC(=O)CC(=O)Cl.CN | CNC(O)(Cl)CC(C)=O | 123 ± 3 | -51 ± 3
C=CC(=C)OC.O=C(O)CC(=O)Cl | C/C=C(/CC(C(=O)O)C(=O)Cl)OC | 239 ± 4 | -84 ± 4